Isomers, calculated energies in kJ/mol (electronic energies, gas phase; best shapes found)

CC1=NCP(C)C1  0
C=N/C(C)=C\PC  120 ± 2
C=NC1(C)CP1C  126 ± 2
C=PC/C(C)=N\C  127 ± 2

COC(F)(CC=O)C(C)=O  0
CO[C@]1(F)C=CO[C@]1(C)O  2 ± 3
C=C1O[C@H](O)C[C@@]1(F)OC  13 ± 3
C=C(O)C(F)(CC=O)OC  41 ± 3

CC(=O)C(O)CO  0
CC(O)(C=O)CO  17 ± 1
CC1(O)[C@H](O)[C@H]1O  118 ± 1

CB(C)O[Si@H](N)C[C@@H](C)N  0
CB(C[SiH2]N)OCC(C)N  177 ± 3
CB(C)O[C@H]([SiH2]N)[C@@H](C)N  192 ± 3
CB(C)O[C-]([SiH2][NH3+])C(C)N  441 ± 3

CC1=NC(F)(CS)SC1  0
CC(C=S)/N=C(/F)CS  103 ± 3
C[C@H](C=S)N[C@@]1(F)CS1  136 ± 3
C[C@H]1[C@H](S)N1/C(F)=C\S  179 ± 3

C/C(O)=[NH+]/[B-](F)(F)F  0
CC(=O)[NH2+][B-](F)(F)F  31 ± 2
C=C(O)[NH2+][B-](F)(F)F  92 ± 2